Loss of formaldehyde, calculated (gas phase, no zero-point energy; closed-shell steps only; machine-learned potential)

(barrier; kcal/mol)
CON/C(NC[SiH2]C)=C(\C)Cl | C=O.C[SiH2]CNC(=N)C(C)Cl | 24.4 ± 0.8
OC[C@@H]1C(=S)[C@@H]1F | C=O.FC1C=C1S | 41.3 ± 0.5
C/C=C(/C[SiH3])C(C)CO | C/C=C(/CC)C[SiH3].C=O | 42.5 ± 0.6
COC([SiH3])C=N | C=O.N/C=C/[SiH3] | 49.9 ± 0.4
NC/C(=N/N([SiH3])CO)C(=O)F | C=O.NC/C(=N/N[SiH3])C(=O)F | 51.2 ± 0.8
C/N=C(/OCO)C(=N)NC | C/N=C(/O)C(=N)NC.C=O | 51.9 ± 0.7
CC/C(COC)=C(\C)C(C)=S | C=C(CC)C(C)C(C)=S.C=O | 53.2 ± 0.8
C=CC=C=C(CC)OC | C=CCC#CCC.C=O | 54.7 ± 0.4
OC1OCNC=C1Cl | C=O.N=CC(Cl)C=O | 66.0 ± 0.6
CSCC(S)CO | C=O.CSCCS | 95.5 ± 0.5
NC1(CO)CCNC1 | C=O.NC1CCNC1 | 97.3 ± 0.6
C=C[C@@H](C)[C@](C)(CO)SC | C=C[C@@H](C)[C@@H](C)SC.C=O | 104.7 ± 0.7